Loss of water: 6 computed examples (gas phase, no zero-point energy; products apart; closed-shell steps only; ±0.6 kcal/mol)

reaction energy in kcal/mol
N/C=C(\NO)C(=O)F | N=CC(=N)C(=O)F.O | -13
C=CC1=NOC(C)(O)C1 | C=Cc1cc(C)on1.O | 0
CC1=C(C(=O)O)COCS1 | C=C1SCOCC1=C=O.O | 42
C[C@@H]1CN(CO)[C@H](N)O1 | C=NCC(C)OC=N.O | 20
C=C(C)[C@@H](CS)C[C@H](C)O | C=C(C)C(/C=C\C)CS.O | 15
C[C@@]1(Br)OC[C@](C)(O)O1 | C=C1COC(C)(Br)O1.O | 23